Easiest reactions found, calculated (electronic energies, gas phase; products apart; closed-shell steps only; machine-learned potential)

From OOCCOC(F)(F)F

| product | barrier (kcal/mol) | reaction energy (kcal/mol) |
|---|---|---|
| O.O=CCOC(F)(F)F | 47.2 ± 2.1 | -53.1 ± 0.6 |
| CC(OO)OC(F)(F)F | 73.0 ± 0.6 | -9.3 ± 0.6 |

* * *

From CC/C(O)=C(\C)[C@H]1C[C@H]1Cl

| product | barrier (kcal/mol) | reaction energy (kcal/mol) |
|---|---|---|
| CCC(=O)/C(C)=C/C(C)Cl | 43.3 ± 0.7 | -23.2 ± 0.7 |
| CCC(=O)/C(C)=C\CCCl | 47.6 ± 0.7 | -19.8 ± 0.7 |
| CC.CC(=C=O)[C@H]1C[C@H]1Cl | 91.0 ± 0.7 | +18.4 ± 0.7 |

* * *

From CCC(O)C(=C=S)CO

| product | barrier (kcal/mol) | reaction energy (kcal/mol) |
|---|---|---|
| CCC=O.OCC#CS | 41.1 ± 0.6 | +30.0 ± 0.6 |
| C=O.CCC(O)C#CS | 45.2 ± 0.6 | +34.9 ± 0.6 |
| CCC1OC(S)=C1CO | 56.3 ± 0.7 | +10.1 ± 0.6 |
| CCC(O)C1=C(S)OC1 | 59.3 ± 0.7 | +12.5 ± 0.6 |
| CCC=O.OCC=C=S | 65.3 ± 0.7 | +15.7 ± 0.6 |
| C=O.CCC(O)C=C=S | 66.0 ± 0.6 | +21.0 ± 0.6 |
| CC[C@H](O)[C@@H]1COC1=S | 75.6 ± 0.6 | -10.3 ± 0.6 |
| CC[C@H](O)[C@H]1COC1=S | 76.8 ± 0.6 | -9.4 ± 0.6 |